Calculated reactions, lowest barriers found (electronic energies, gas phase; products apart; closed-shell steps only; machine-learned potential)

From C#CC(Cl)/C(C)=C(/C)O

| product | reaction energy (eV) | barrier (eV) | kind |
|---|---|---|---|
| C#C/C=C(/C)C(C)=O.Cl | 0.03 ± 0.03 | 0.81 ± 0.03 | loss of hydrogen chloride |
| C#C/C=C(/C)C(C)(O)Cl | -0.27 ± 0.03 | 1.60 ± 0.03 | [1,3] shift of a group |
| C=C1[C@H](Cl)[C@]1(C)C(C)=O | -0.26 ± 0.03 | 1.98 ± 0.03 |  |
| C=C1OC(C)=C(C)C1Cl | -1.41 ± 0.03 | 2.47 ± 0.03 |  |
| C#C[C@H](Cl)[C@H](C)C(C)=O | -0.48 ± 0.03 | 2.50 ± 0.03 | [1,3] hydrogen shift |
| C=C(O)[C@]1(C)C(=C)[C@@H]1Cl | 0.22 ± 0.03 | 2.51 ± 0.03 |  |

From CPC(Cl)N(C)C

| product | reaction energy (eV) | barrier (eV) | kind |
|---|---|---|---|
| C/P=C\N(C)C.Cl | 0.79 ± 0.02 | 1.06 ± 0.02 | loss of hydrogen chloride |
| CC(PCl)N(C)C | -0.38 ± 0.02 | 2.68 ± 0.02 |  |
| CPC(C)N(C)Cl | 0.98 ± 0.02 | 3.71 ± 0.02 |  |
| CN(C)C.P=CCl | 1.49 ± 0.02 | 3.72 ± 0.09 |  |

From CN1OC1(C)CO

| product | reaction energy (eV) | barrier (eV) | kind |
|---|---|---|---|
| CC(=O)N(C)CO | -2.75 ± 0.02 | 1.53 ± 0.09 |  |
| C/C(CO)=[N+](\C)[O-] | -0.40 ± 0.02 | 1.65 ± 0.02 | ring opening |
| C=NC(C)(O)CO | -1.93 ± 0.02 | 2.15 ± 0.02 |  |
| C=C(CO)N(C)O | -0.08 ± 0.02 | 2.65 ± 0.02 |  |
| C=O.CC1ON1C | 0.92 ± 0.02 | 4.32 ± 0.02 | loss of formaldehyde |

From O=COCCCl

| product | reaction energy (eV) | barrier (eV) | kind |
|---|---|---|---|
| C=CCl.O=CO | 0.68 ± 0.02 | 2.40 ± 0.02 | loss of formic acid |
| C=COC=O.Cl | 0.90 ± 0.02 | 2.92 ± 0.02 | loss of hydrogen chloride |
| OCCCl.[C-]#[O+] | 0.45 ± 0.02 | 2.95 ± 0.02 | loss of carbon monoxide |
| CC(Cl)OC=O | -0.12 ± 0.02 | 3.34 ± 0.02 |  |
| C1CO1.O=CCl | 1.93 ± 0.02 | 3.64 ± 0.02 |  |
| CCCl.O=C=O | -0.92 ± 0.02 | 3.71 ± 0.02 | loss of carbon dioxide |
| O=CCCl.[CH]O | 3.94 ± 0.02 | 4.01 ± 0.02 |  |
| C=O.O=CCCl | 1.47 ± 0.02 | 4.23 ± 0.02 | loss of formaldehyde |

From NC(=O)CCOC=O

| product | reaction energy (eV) | barrier (eV) | kind |
|---|---|---|---|
| N=C(O)CCOC=O | 0.51 ± 0.02 | 2.00 ± 0.02 | [1,3] hydrogen shift |
| C=CC(N)=O.O=CO | 0.67 ± 0.02 | 2.06 ± 0.02 | loss of formic acid |
| NC1=CCOC(O)O1 | 1.18 ± 0.02 | 2.28 ± 0.03 |  |
| O=CNC(=O)CCO | 0.24 ± 0.02 | 2.72 ± 0.02 |  |
| N/C(O)=C/COC=O | 0.69 ± 0.02 | 2.85 ± 0.02 | [1,3] hydrogen shift |
| CCC(N)=O.O=C=O | -0.85 ± 0.02 | 3.64 ± 0.02 | loss of carbon dioxide |
| CCOC=O.N=C=O | 0.65 ± 0.02 | 3.75 ± 0.02 | loss of isocyanic acid |
| NC(=O)CC=O.[CH]O | 3.83 ± 0.02 | 4.59 ± 0.03 |  |

From C[C@H](F)[C@]1(C)C=N1

| product | reaction energy (eV) | barrier (eV) | kind |
|---|---|---|---|
| C=C(C=N)C(C)F | -1.05 ± 0.02 | 2.17 ± 0.09 |  |

From CCOC(C)N/C(N)=N/CCl

| product | reaction energy (eV) | barrier (eV) | kind |
|---|---|---|---|
| CCOC(C)[NH2+]C(=N)[N-]CCl | 1.34 ± 0.03 | 2.20 ± 0.03 | [1,3] hydrogen shift |
| C/C=N/C(N)=N/CCl.CCO | 0.82 ± 0.03 | 2.35 ± 0.03 | loss of ethanol |
| C=COCC.N=C(N)NCCl | 1.11 ± 0.03 | 2.86 ± 0.03 |  |
| CC=O.CCN/C(N)=N/CCl | 0.45 ± 0.03 | 3.71 ± 0.03 | loss of acetaldehyde |

From COCCC(OC(C)=O)c1cccs1

| product | reaction energy (eV) | barrier (eV) | kind |
|---|---|---|---|
| COCC/C=C1/SC=CC1OC(C)=O | 0.84 ± 0.04 | 2.32 ± 0.04 | [3,3] sigmatropic shift |